Computed activation energies (electronic energies, gas phase; relative to the pair in contact; ±0.7 kcal/mol)

CC(C)CO[CH2:2][O:1]C.[N-]=[N+]=[N-:3] → CC(C)CO[CH2:2][N:3]=[N+]=[N-].C[O-:1] (substitution at carbon): broken O1-C2; formed C2-N3; activation energy 52.3 kcal/mol

COCO[CH2:1][F:2].C[O+]=[CH2:3] → COC[O+]=[CH2:1].CO[CH2:3][F:2] (halogen transfer): broken C1-F2; formed F2-C3; activation energy 8.4 kcal/mol

C=[O+:2][CH3:3].C[O:1]COCF → C=[O:2].C[O+:1](COCF)[CH3:3] (substitution at carbon): broken O2-C3; formed O1-C3; activation energy 52.1 kcal/mol

C=[O+:3][CH3:4].COCO[CH2:1][F:2] → C=[O:3].COC[O+]=[CH2:1].[F:2][CH3:4] (loss of fluoromethane): broken C1-F2, O3-C4; formed F2-C4; activation energy 55.3 kcal/mol

C=[O+:2][CH3:3].COC[O:1]CF → C=[O:2].COC[O+:1](CF)[CH3:3] (substitution at carbon): broken O2-C3; formed O1-C3; activation energy 55.6 kcal/mol